Calculated relative energies of isomers, kJ/mol (electronic energies, gas phase; best shapes found; machine-learned potential)

| isomer | energy |
|---|---|
| CC1=COC(C)(Br)C1=O | 0 |
| C=C[C@@H]1O[C@@](C)(Br)C1=O | 120 ± 3 |
| C=C(C=O)O/C=C(/C)Br | 138 ± 3 |
| C=C=COC(C)(Br)C=O | 210 ± 3 |

| isomer | energy |
|---|---|
| C1=N[C@@H]2ON[C@H](C1)O2 | 0 |
| O=NC1CCN=CO1 | 41 ± 2 |
| O=CN1CCC=NO1 | 77 ± 2 |
| [C-]#[N+]CCC(O)N=O | 112 ± 2 |
| O=[N+]1C=NCCC1[O-] | 174 ± 2 |
| O=[N+]=CCC/N=C\[O-] | 234 ± 9 |